FC(F)(F)C1C=CCC1 with 9 partners: lowest computed barriers found (gas phase, electronic energies; relative to separate molecules; from a machine-learned potential, ±0.04 eV)

| partner | products | barrier (eV) | reaction energy (eV) |
|---|---|---|---|
| ozone | FC(F)(F)[C@@H]1CC[C@H]2OOO[C@@H]12 | 0.02 | -2.53 |
| dimethylborane | CB(C)[C@@H]1CC[C@@H](C(F)(F)F)C1 | 0.16 | -1.34 |
| hydroxyborane | OB[C@@H]1CCC[C@H]1C(F)(F)F | 0.52 | -1.38 |
| hydrogen bromide | FC(F)(F)[C@@H]1CC[C@H](Br)C1 | 1.42 | -0.85 |
| methyl vinyl ether | CO[C@@H](C)[C@H]1C=C(C(F)(F)F)CC1 | 1.73 | -0.95 |
| dimethylamine | CN(C)[C@@H]1CC[C@H](C(F)(F)F)C1 | 1.89 | -0.86 |
| ethanol | CCO[C@@H]1CC[C@H](C(F)(F)F)C1 | 2.27 | -0.68 |
| ammonia | N[C@@H]1CC[C@H](C(F)(F)F)C1 | 2.34 | -0.62 |
| water | O[C@@H]1CC[C@@H](C(F)(F)F)C1 | 2.38 | -0.56 |